Calculated reaction energies (gas phase, electronic energies; products apart, ions in contact; closed-shell steps only)

C=C[C@H]1[C@@H](C)[SiH2][N:2]([SH:3])[O:1]1>>C=C[C@@H]([C@@H](C)[SiH2][N:2]=[S:3])[OH:1]
broken O1–N2, S3–H4; formed O1–H4
ΔE = -43 ± 9 kJ/mol

SN1O[C@@H:2](C=[CH2:1])[C@@H:3]([CH3:4])[SiH2]1>>SN(O/[CH:2]=C\[CH3:1])[SiH2][CH:3]=[CH2:4]
broken C2–C3, C4–H5; formed C1–H5
ΔE = 48 ± 3 kJ/mol

C[C@H]1[SiH2][N:4]([SH:5])[O:3][C@H:2]1C=[CH2:1]>>CC([SiH2][N:4]=[O:3])/[CH:2]=C/[CH2:1][SH:5]
broken C2–O3, N4–S5; formed C1–S5
ΔE = 65 ± 9 kJ/mol


CO/[C:3](C)=C(C)/C(C)=C\[O:2][CH3:1]>>CO[C:3](C)(/C(C)=C(/C)C=[O:2])[CH3:1]
broken C1–O2; formed C1–C3
ΔE = -72 ± 2 kJ/mol


CC(C#[C:1]C(C)S)=C1[CH2:2][CH2:3]1>>CC1=C=[C:1](C(C)S)[CH2:3]C1=[CH2:2]
broken C2–C3; formed C1–C3
ΔE = 33 ± 9 kJ/mol


C[CH:1]=C=[C:2](C)[CH2:3][CH2:4]Cl>>C[CH2:1]C#[C:2]C.Cl[CH:4]=[CH2:3]
broken C2–C3, C4–H5; formed C1–H5
ΔE = 109 ± 2 kJ/mol

CC=C=C(C)[CH2:1][CH2:2][Cl:3]>>CC=C=C(C)[CH:1]=[CH2:2].[ClH:3]
broken C1–H4, C2–Cl3; formed Cl3–H4
ΔE = 66 ± 2 kJ/mol

CC(C[CH2:3]Cl)=[C:2]=[CH:1]C>>CC1=[C:2]([CH2:1]C)[CH:3](Cl)C1
broken C3–H4; formed C1–H4, C2–C3
ΔE = -38 ± 2 kJ/mol


C1=[CH:1]NC[C@H]2[C@@H:3]([S:2]1)[CH2:4]2>>C([CH2:1]NCC1[CH:3]=[CH:4]1)=[S:2]
broken S2–C3, C4–H5; formed C1–H5
ΔE = 195 ± 2 kJ/mol

C1=CS[C@H:1]2[CH2:2][C@H:3]2CN1>>C1=C\S[CH2:1]/[CH:2]=[CH:3]\CN/1
broken C1–C3, C2–H4; formed C1–H4
ΔE = -12 ± 2 kJ/mol


CC[CH:1](O)/C(C)=C/[S:2][NH2:3]>>CC/[C:1](O)=C(/C)C=[S:2].[NH3:3]
broken C1–H4, S2–N3; formed N3–H4
ΔE = -8 ± 3 kJ/mol

C/C([CH:3](O)[CH2:2][CH3:1])=[CH:4]\SN>>C/C(=[CH:3]/O)[CH2:4]SN.[CH2:1]=[CH2:2]
broken C1–H5, C2–C3; formed C4–H5
ΔE = 108 ± 3 kJ/mol

CCC([OH:1])/[C:2](C)=[CH:3]/SN>>CC[C@H]1[O:1][C@@:2]1(C)[CH2:3]SN
broken O1–H4; formed O1–C2, C3–H4
ΔE = 39 ± 3 kJ/mol

C/C(=C\SN)[CH:2]([CH2:1]C)[OH:3]>>CC(=C\SN)/[CH:2]=[CH:1]\C.[OH2:3]
broken C1–H4, C2–O3; formed O3–H4
ΔE = 54 ± 3 kJ/mol

CCC(O)/[C:1](C)=C/S[NH2:2]>>CC[C@@H](O)[C@H:1](C)C=S=[NH:2]
broken N2–H3; formed C1–H3
ΔE = 84 ± 3 kJ/mol

CC[CH:1]([OH:2])/[C:3](C)=C/SN>>C/[CH:3]=C\SN.CC[CH:1]=[O:2]
broken C1–C3, O2–H4; formed C3–H4
ΔE = 68 ± 3 kJ/mol


C[CH2:1][S:2][CH:3](O)C=[O:4]>>C[CH:1]=[S:2].O/[CH:3]=C/[OH:4]
broken C1–H5, S2–C3; formed O4–H5
ΔE = 148 ± 2 kJ/mol

CC[S:1][CH:2](C=O)[OH:3]>>CC[SH:1].O=C[CH:2]=[O:3]
broken S1–C2, O3–H4; formed S1–H4
ΔE = 88 ± 2 kJ/mol

CC[S:1][CH:2](O)C=O>>CC[S-:1].O=C[CH:2]=[OH+]
broken S1–C2
ΔE = 233 ± 9 kJ/mol

CCSC([OH:1])[CH:2]=[O:3]>>CCS[C@H]1[O:1][C@@H:2]1[OH:3]
broken O1–H4; formed O1–C2, O3–H4
ΔE = 79 ± 2 kJ/mol

C[CH2:1][S:2][CH:3](O)C=O>>C[CH:1]=[S:2].O=C[CH2:3]O
broken C1–H4, S2–C3; formed C3–H4
ΔE = 99 ± 2 kJ/mol

CCS[CH:1](O)C=[O:2]>>CCS/[C:1](O)=C\[OH:2]
broken C1–H3; formed O2–H3
ΔE = 25 ± 2 kJ/mol


N=C(C(=O)CF)[N:1]1N[O:2]1>>N=C(C(=O)CF)/[N:1]=[NH+]/[O-:2]
broken N1–O2
ΔE = -206 ± 3 kJ/mol

N=C(C(=O)CF)N1[NH:1][O:2]1>>N=C(C(=O)CF)[N+](=[NH:1])[O-:2]
broken N1–O2
ΔE = -194 ± 3 kJ/mol

O=C(CF)C(=[NH:1])[N:2]1[NH:3][O:4]1>>O=C(CF)/C([NH2:1])=[N:2]/[N:3]=[O:4]
broken N2–O4, N3–H5; formed N1–H5
ΔE = -256 ± 3 kJ/mol

N=C(C(=O)CF)[N:1]1O[NH:2]1>>N=C(C(=O)CF)[NH+:1]1O[N-:2]1
broken N2–H3; formed N1–H3
ΔE = 134 ± 3 kJ/mol


CC(C)=N/C([OH:1])=[N:2]\C#N>>CC(C)=NC(=[O:1])[NH:2]C#N
broken O1–H3; formed N2–H3
ΔE = -20 ± 3 kJ/mol

C[C:1](C)=N/C(O)=[N:2]\C#N>>C[C:1]1(C)N=C(O)[N:2]1C#N
formed C1–N2
ΔE = 77 ± 3 kJ/mol

CC(=N/[C:2](=N\C#N)[OH:3])[CH3:1]>>CC(N=[C:2]=NC#N)=[CH2:1].[OH2:3]
broken C1–H4, C2–O3; formed O3–H4
ΔE = 139 ± 3 kJ/mol

CC([CH3:1])=[N:2]/C(O)=N\C#N>>CC(=[CH2:1])[NH:2]/C(O)=N\C#N
broken C1–H3; formed N2–H3
ΔE = 21 ± 3 kJ/mol


C[n:1]1[nH][o:2][n:3](OC(=O)Br)[o:4]1>>C/[N:1]=[NH+]\[O-:2].O=C(Br)O[N:3]=[O:4]
broken N1–O4, O2–N3
ΔE = -198 ± 3 kJ/mol


O=[C:1]=C(CO)N[CH2:2]CBr>>[O-]/[CH:1]=C(CO)/[NH+]=[CH:2]/CBr
broken C2–H3; formed C1–H3
ΔE = 23 ± 3 kJ/mol

BrCCN[C:2](=C=[O:1])[CH2:3][OH:4]>>BrCCN[C:2]#C[OH:1].[CH2:3]=[O:4]
broken C2–C3, O4–H5; formed O1–H5
ΔE = 206 ± 3 kJ/mol

O=C=C(CO)N[CH2:1][CH2:2][Br:3]>>O=C=C(CO)N[CH:1]([CH3:2])[Br:3]
broken C1–H4, C2–Br3; formed C1–Br3, C2–H4
ΔE = -28 ± 3 kJ/mol

O=[C:1]=[C:2](C[OH:3])NCCBr>>BrCCN[CH:2]1C[O:3]1.[O+]#[C-:1]
broken C1–C2, O3–H4; formed C2–O3, C2–H4
ΔE = 19 ± 3 kJ/mol

O=C=[C:1](NCCBr)[CH2:2][OH:3]>>O=C=[CH:1]NCCBr.[CH2:2]=[O:3]
broken C1–C2, O3–H4; formed C1–H4
ΔE = 94 ± 3 kJ/mol

OCC(NC[CH2:3]Br)=[C:2]=[O:1]>>OCC1=[C:2]([OH:1])[CH:3](Br)CN1
broken C3–H4; formed O1–H4, C2–C3
ΔE = -75 ± 3 kJ/mol


C=C[C@H:1]1[C@H](C)C(=O)C(Cl)=[N:2]1>>C=C[C:1]1=[NH+:2]C(Cl)=C([O-])C1C
broken C1–H3; formed N2–H3
ΔE = 69 ± 3 kJ/mol